[1,5] shift of a group: 6 computed examples (gas phase, no zero-point energy; from a machine-learned potential)

(barrier, reaction energy; kcal/mol)
C#C/C=N\OC(=O)CS(C)=O | CS(=O)CC(=O)C=C=CN=O | 49.9 ± 0.8 | 13.5 ± 0.8
O=C=C1N=NCS1 | C=N/N=C1\SC1=O | 28.5 ± 0.5 | 12.7 ± 0.5
COC(=O)/C=N\OC(=O)CC#N | CO/C(=C/N=O)OC(=O)CC#N | 37.2 ± 0.9 | 31.4 ± 0.8
O=C(Cc1ccco1)O/N=C\[N+](=O)[O-] | O=N/C=[N+](/[O-])OC(=O)Cc1ccco1 | 32.6 ± 1.0 | 19.7 ± 2.2
CC(=O)OCC(=O)O/N=C\S(C)=O | CC(=O)OCC(=O)O[S+](C)/C=N\[O-] | 39.0 ± 0.9 | 27.4 ± 0.9
CC(=O)OCC(=O)O/N=C\C=O | CC(=O)OCC(=O)O/C=C\N=O | 32.6 ± 0.9 | 15.2 ± 2.2